Calculated reactions, lowest barriers found (gas phase, electronic energies; relative to separate molecules; from a machine-learned potential, ±0.8 kcal/mol)

# C=C1SN(N)CC/C1=C\C

| product | barrier (kcal/mol) | reaction energy (kcal/mol) | kind |
|---|---|---|---|
| C/C=C(\CCN=N)C(C)=S | 30 | -2 |  |

# FOC=C1CC1.NC(=O)CCl

| product | barrier (kcal/mol) | reaction energy (kcal/mol) | kind |
|---|---|---|---|
| N/C(=C\Cl)OC(OF)C1CC1 | 38 | -6 | addition |